Easiest reactions found, calculated (electronic energies, gas phase; reactants and products apart; ±0.5 kcal/mol)

reactant: C=[N+](C)[O-].Cl[SiH2]C1CO1
product: C=NC.O[Si@H](Cl)[C@@H]1CO1
barrier: 31 kcal/mol
reaction energy: -74 kcal/mol

reactant: C=[N+](C)[O-].Cl[SiH2]C1CO1
product: C=NC.Cl[SiH2]OC1CO1
barrier: 35 kcal/mol
reaction energy: -61 kcal/mol


reactant: CC(=O)O.NC[SiH2]Cl
product: C[C@H](O)O[Si@@H](Cl)CN
barrier: 34 kcal/mol
reaction energy: -30 kcal/mol

reactant: CC(=O)O.NC[SiH2]Cl
product: CC(=O)O[SiH](Cl)CN.[H][H]
barrier: 44 kcal/mol
reaction energy: -19 kcal/mol

reactant: CC(=O)O.NC[SiH2]Cl
product: CC(=O)O[SiH2]Cl.CN
barrier: 45 kcal/mol
reaction energy: -23 kcal/mol


reactant: BO.C=C[SiH2]Cl
product: CC(BO)[SiH2]Cl
barrier: 11 kcal/mol
reaction energy: -38 kcal/mol

reactant: BO.C=C[SiH2]Cl
product: [BH3-][OH+][SiH](Cl)C=C
barrier: 13 kcal/mol
reaction energy: -5 kcal/mol

reactant: BO.C=C[SiH2]Cl
product: OBCC[SiH2]Cl
barrier: 15 kcal/mol
reaction energy: -33 kcal/mol

reactant: BO.C=C[SiH2]Cl
product: OB/C=C/[SiH2]Cl.[H][H]
barrier: 39 kcal/mol
reaction energy: -1 kcal/mol

reactant: BO.C=C[SiH2]Cl
product: BO[SiH](Cl)C=C.[H][H]
barrier: 39 kcal/mol
reaction energy: -20 kcal/mol

reactant: BO.C=C[SiH2]Cl
product: BOCC[SiH2]Cl
barrier: 59 kcal/mol
reaction energy: -15 kcal/mol